Loss of ethylene, calculated reaction energy (electronic energies, gas phase; products apart; closed-shell steps only)

reaction energy in kJ/mol
C/C=C(\CCC)N(C)CC>>C=C.CCC/C(CC)=N\C  67 ± 3
C=CC(CC)C(=N)N=C>>C=C.C=C/C=C(\N)N=C  109 ± 3
CCC(O)(O)C(C)=O>>C=C.CC(O)=C(O)O  181 ± 1
CCC(O)C(Cl)=C(C)C>>C=C.CC(C)/C(Cl)=C\O  121 ± 3
CCOC(CC)N=O>>C=C.CCC(O)N=O  65 ± 2
C=CC(C)(N)CCC>>C=C.CCCC(C)=N  74 ± 2